Calculated reactions and barriers (gas phase, no zero-point energy; relative to separate molecules)

Fc1c[nH]o[c:4]1=[O:3].OC(N=[S:2])=[S:1] → OC1=N[S:2][O:3][C:4]2(ONC=C2F)[S:1]1 ([4+2] cycloaddition): formed S1-C4, S2-O3; activation energy 3.7 ± 2.2 kcal/mol   energy change -12.1 ± 2.2 kcal/mol

O=c1o[nH][cH:3][c:4]1F.OC(N=[S:2])=[S:1] → O=C1ON[C@H:3]2[S:2]N=C(O)[S:1][C@@:4]12F ([4+2] cycloaddition): formed S1-C4, S2-C3; activation energy 6.3 ± 2.2 kcal/mol   energy change -47.2 ± 2.2 kcal/mol

Fc1c[nH]o[c:4]1=[O:3].S=NC([OH:1])=[S:2] → FC1=CNO[C:4]1([S:2]C(N=S)=[O:1])[OH:3] (addition): broken O1-H5; formed S2-C4, H5-O3; activation energy 8.9 ± 2.2 kcal/mol   energy change 2.7 ± 2.2 kcal/mol

O=c1o[nH][cH:3]c1F.OC(N=[S:2])=[S:1] → O=c1o[nH][c:3]([S:2]/N=C(/O)[SH:1])c1F (addition): broken C3-H4; formed S1-H4, S2-C3; activation energy 9.9 ± 2.2 kcal/mol   energy change -38.6 ± 2.2 kcal/mol

O=c1o[nH][cH:3][c:4]1F.OC(=S)[N:1]=[S:2] → O=C1ON[C@H:3]2[S:2][N:1](C(O)=S)[C@@:4]12F ([2+2] cycloaddition): formed N1-C4, S2-C3; activation energy 18.8 ± 2.2 kcal/mol   energy change -36.0 ± 2.2 kcal/mol

O=c1o[nH:3]c[c:4]1F.O[C:1](N=S)=[S:2] → O=C1O[N:3]=C[C@@:4]1(F)[S:2][C@@H:1](O)N=S (addition): broken N3-H5; formed C1-H5, S2-C4; activation energy 29.1 ± 2.2 kcal/mol   energy change -11.2 ± 2.2 kcal/mol


CC(C)=[C:1]=N/N=[CH:2]/C[SiH3] → CC(C)=[C:1]1N=N[CH:2]1C[SiH3] (ring closure (ring of 4)): formed C1-C2; activation energy 36.0 ± 0.6 kcal/mol   energy change -1.2 ± 0.6 kcal/mol

CC(C)=C=N/[N:1]=C/[CH2:2][SiH3] → CC(C)=C=N[NH:1]/C=[CH:2]\[SiH3] ([1,3] hydrogen shift): broken C2-H3; formed N1-H3; activation energy 60.1 ± 0.6 kcal/mol   energy change 6.1 ± 0.6 kcal/mol

CC([CH3:1])=[C:2]=N/[N:3]=[CH:4]/C[SiH3] → CC(=[CH2:1])[C:2]1=N[N:3]1[CH2:4]C[SiH3] (rearrangement): broken C1-H5; formed C2-N3, C4-H5; activation energy 65.0 ± 0.6 kcal/mol   energy change 17.1 ± 0.6 kcal/mol

CC(C)=C=N/[N:1]=[CH:2]/C[SiH3:3] → CC(C)=C=N[N:1]1[CH2:2]C[SiH2:3]1 (rearrangement): broken Si3-H4; formed N1-Si3, C2-H4; activation energy 69.7 ± 0.7 kcal/mol   energy change -9.7 ± 0.6 kcal/mol


C1=C[NH+:4]([BH-:2]2C(=[S:1])[CH2:3]2)C12CN2 → C1=C[N:4]([BH:2]C([SH:1])=[CH2:3])C12CN2 (rearrangement): broken B2-C3, N4-H5; formed S1-H5; activation energy 49.8 ± 0.7 kcal/mol   energy change -40.4 ± 0.7 kcal/mol

S=C1C[BH-]1[NH+]1C=[CH:1][C:2]12C[NH:3]2 → S=C1C[BH-]1[NH+](C=[CH2:1])[C:2]1=[N:3]C1 (rearrangement): broken C1-C2, N3-H4; formed C1-H4; activation energy 100.8 ± 0.7 kcal/mol   energy change 9.9 ± 0.7 kcal/mol